Hydrogen shift, calculated (gas phase, no zero-point energy; closed-shell steps only)

(barrier, reaction energy; kJ/mol)
CC1=NC=COC1 → CC1=NCC=[O+][CH-]1: 211 ± 2, 143 ± 2
C/N=C1/NOCC1=O → C/N=C1/[NH2+]OC=C1[O-]: 273 ± 2, 180 ± 2
C=C1OC(=O)OC2=NN=CC12 → C=C1[OH+]C(=O)Oc2n[n-]cc21: 288 ± 3, 206 ± 3
CCN1CON=C1C → CC[N+]1=CO[N-]C1C: 304 ± 2, 170 ± 2
O=C1CO/C(=C\CS)C1 → [O-]C1=C/C(=C/CS)[OH+]C1: 312 ± 3, 198 ± 3
OC1CC(C=S)=NN1 → OC1=[NH+]N/C(=C/[S-])C1: 396 ± 9, 184 ± 2